Computed reactions and their energies (gas phase, no zero-point energy; products apart; closed-shell steps only; ±3 kJ/mol)

C[C@@H](Cl)C(=O)[C@@H](O)C=O
- C[C@@H](Cl)C(=O)[C@H]1O[C@@H]1O: ΔE = 79 kJ/mol
- C=CC(=O)C(O)C=O.Cl: ΔE = 76 kJ/mol
- CC(Cl)/C(O)=C(\O)C=O: ΔE = 4 kJ/mol
- CC(Cl)=C=O.O/C=C\O: ΔE = 182 kJ/mol
- CC(Cl)C=O.O=C=CO: ΔE = 182 kJ/mol
- CC(Cl)C(=O)/C(O)=C\O: ΔE = -4 kJ/mol
- C/C(Cl)=C(\O)C(O)C=O: ΔE = 28 kJ/mol
- CCCl.O=CC=O.[C-]#[O+]: ΔE = 105 kJ/mol
- CC(Cl)C=O.O=CC=O: ΔE = 109 kJ/mol
- C=O.CC(Cl)C(=O)C=O: ΔE = 114 kJ/mol

CCCN1CO1
- CC/C=N/CO: ΔE = -188 kJ/mol

CC[C@@H]1C(Br)=NC[C@H](Cl)N1N
- CCC1=NC(Cl)CN=C1Br.N: ΔE = -53 kJ/mol
- CCC1C(Br)=N[CH-]C(Cl)[NH+]1N: ΔE = 227 kJ/mol
- CCC1=C(Br)[N-]CC(Cl)[NH+]1N: ΔE = 175 kJ/mol

CC(O)/C=C(/S)CC=O
- CC(O)/C=C(S)\C=C/O: ΔE = 19 kJ/mol
- C[C@@H](O)[C@H]1C(=S)C[C@@H]1O: ΔE = 28 kJ/mol
- C=CO.CC(O)C=C=S: ΔE = 137 kJ/mol
- CC(O)CC(=S)CC=O: ΔE = -10 kJ/mol
- C[C@@H](O)[C@H]1OCC=C1S: ΔE = -4 kJ/mol
- C.O=C/C=C(S)\C=C/O: ΔE = 55 kJ/mol
- CC=C=C(S)CC=O.O: ΔE = 108 kJ/mol

CC1N=CSN1
- C#N.C/C=[NH+]\[S-]: ΔE = 115 kJ/mol
- CC1N=S=CN1: ΔE = 121 kJ/mol
- C/C(N)=N/C=S: ΔE = -45 kJ/mol
- CC(=N)/N=C\S: ΔE = 2 kJ/mol

CS/C=C(C)/C=C(\C)CC=O
- CS/C=C(\C)[C@@H]1[C@@H](C)[C@@H]1C=O: ΔE = 22 kJ/mol
- C.C=C(C=C=CSC)CC=O: ΔE = 134 kJ/mol